Calculated relative energies of isomers, kcal/mol (gas phase, no zero-point energy; best shapes found; from a machine-learned potential, ±0.7 kcal/mol)

O[C@]1(C(=S)Cl)CO[C@H](S)C1 < C=CSS/C(Cl)=C(/O)CO < OCC(O)(CC=S)C(=S)Cl < OCC(O)(/C=C/S)C(=S)Cl
0.0, 7.2, 9.4, 13.4